Computed reactions, easiest found (electronic energies, gas phase; machine-learned potential, ±0.5 kcal/mol)

Reactant: NC1C[N+]23C=C2[C-]13
Product: NC1C#CC=NC1
Barrier: 4.3 kcal/mol
Reaction energy: -74.3 kcal/mol

Reactant: NC1C[N+]23C=C2[C-]13
Product: C#CC1=NCC1N
Barrier: 13.1 kcal/mol
Reaction energy: -89.4 kcal/mol